Isomers, calculated energies in kcal/mol (gas phase, no zero-point energy; best shapes found; ±0.5 kcal/mol)

| isomer | energy |
|---|---|
| CC1S/C1=C/CO | 0.0 |
| C=C=C(O)C(C)S | 6.2 |
| CC(S)C#CCO | 11.4 |